Computed barriers and reaction energies (electronic energies, gas phase; products apart; ±0.6 kcal/mol)

CC[C:1]#C[C:2](C)(F)[O:3][CH3:4] → CC[CH:1]=C=[C:2](C)F.[O:3]=[CH2:4] (loss of formaldehyde): broken C2–O3, C4–H5; formed C1–H5; barrier 54.0 kcal/mol, energy change 20.8 kcal/mol

CO[C:2](C)(C#C[CH2:1]C)[F:3] → CO[C:2](C)=C=C=[CH:1]C.[FH:3] (loss of hydrogen fluoride): broken C1–H4, C2–F3; formed F3–H4; barrier 60.0 kcal/mol, energy change 21.8 kcal/mol

CC[C:1]#C[C:2](C)(F)[O:3]C → CC[C:1](=C=[C:2](C)F)[O:3]C ([1,3] shift of a group): broken C2–O3; formed C1–O3; barrier 65.2 kcal/mol, energy change 3.8 kcal/mol

CC[C:1]#[C:2]C(C)(F)O[CH3:3] → CC[C:1]1=[CH:2]C(C)(F)O[CH2:3]1 (rearrangement): broken C3–H4; formed C1–C3, C2–H4; barrier 69.8 kcal/mol, energy change -35.9 kcal/mol

CCC#C[C:1](F)([CH3:2])[O:3]C → CCC#C[C:1](F)=[CH2:2].C[OH:3] (loss of methanol): broken C1–O3, C2–H4; formed O3–H4; barrier 76.0 kcal/mol, energy change 24.7 kcal/mol

C[CH2:1]C#C[C:2](C)(F)[O:3]C → C[CH:1]=C=C=[C:2](C)F.C[OH:3] (loss of methanol): broken C1–H4, C2–O3; formed O3–H4; barrier 76.0 kcal/mol, energy change 32.0 kcal/mol